[4+2] cycloaddition, calculated (gas phase, no zero-point energy; relative to separate molecules; from a machine-learned potential, ±0.8 kcal/mol)

reaction energy in kcal/mol
C=c1onc/c1=C/C.O=C=C=CNO → C[C@H]1C(=C=O)[C@H](NO)Cc2oncc21: -58
C=C(C)/N=C/C.OCCCC=S → CC1=N[C@H](C)[C@H](CCCO)SC1: -40
C=CC(=O)N=N.N/C=C/Cl → C=CC1=NN[C@H](Cl)[C@@H](N)O1: -39
CC1=C(F)NC1.[SiH3]/C=C\C=S → C[C@]12CN[C@@]1(F)[C@H]([SiH3])C=CS2: -54
C=C(S)C#CS.N=CC(Cl)CS → SC[C@H](Cl)[C@H]1NCC(S)=C=C1S: -16
C1=C[C@H]2N[C@H]2S1.C=C(F)C=O → FC1=CO[C@@H]2[C@H]3N[C@H]3S[C@@H]2C1: -23
C=C(C=O)N=N.O=NC1(O)CC1 → O=CC1=NNN(C2(O)CC2)OC1: -24
C/C(S)=N/C#N.O=CC1C=C1S → C[C@]1(S)N=C=N[C@@H]2[C@@H](C=O)[C@@]21S: -10
C=C=C=C1CN1.CC(N)(N)C=O → CC(N)(N)[C@H]1OCC#C[C@@]12CN2: +1
C/C(S)=N/C#N.O=CC1C=C1S → C[C@]1(S)N=C=N[C@@H]([C@@H]2C=C2S)O1: +26
C=C(O)C#CN.CNC(=O)F → CNC1(F)CC(O)=C=C(N)O1: -4